Loss of carbon monoxide: 4 computed examples (gas phase, electronic energies; products apart; closed-shell steps only; ±0.03 eV)

(reaction energy, barrier; eV)
CO/[N+](C)=C1/[BH2-]O1 | BN(C)OC.[C-]#[O+] | -0.88 | 0.73
C#CC(=O)C(=O)C(=O)Br | C#CC(=O)C(=O)Br.[C-]#[O+] | -0.12 | 0.95
CCC1C([C]O)=C1SC | CCC1C=C1SC.[C-]#[O+] | -1.99 | 2.05
O=CC#C/C(Cl)=C\O | C#C/C(Cl)=C\O.[C-]#[O+] | 0.02 | 2.98